Calculated reactions, lowest barriers found (gas phase, electronic energies; relative to the pair in contact; products in contact; closed-shell steps only; machine-learned potential, ±0.5 kcal/mol)

{"reactant": "C[N+](C)=CN.N", "reactions_kcal_mol": [{"product": "C/[NH+]=C\\N.CN", "barrier": 86, "reaction_energy": 7}]}